Calculated reactions, lowest barriers found (electronic energies, gas phase; relative to separate molecules; products apart, ions in contact; closed-shell steps only; machine-learned potential)

Start: O[C@@H](Br)C[C@@H]1CO1

| product | barrier (kcal/mol) | reaction energy (kcal/mol) | kind |
|---|---|---|---|
| Br.O=CCC1CO1 | 32 ± 1 | 14 ± 1 | loss of hydrogen bromide |
| Br.O/C=C/C1CO1 | 42 ± 1 | 21 ± 1 | loss of hydrogen bromide |
| CC(=O)CC(O)Br | 61 ± 2 | -31 ± 1 |  |
| O=CCCC(O)Br | 62 ± 2 | -21 ± 1 |  |
| OC/C=C/C(O)Br | 64 ± 1 | -8 ± 1 |  |
| OC[C@H]1C[C@@]1(O)Br | 79 ± 1 | -1 ± 1 |  |
| Br/C=C/C1CO1.O | 79 ± 1 | 18 ± 1 | loss of water |

Start: COC(=S)OC(C)(C)CCO

| product | barrier (kcal/mol) | reaction energy (kcal/mol) | kind |
|---|---|---|---|
| C=C(C)CCO.COC(O)=S | 52 ± 1 | 12 ± 1 |  |
| COC(C)(C)CCO.O=C=S | 58 ± 1 | -8 ± 1 |  |
| COC(=S)OCCC(C)(C)O | 60 ± 1 | -4 ± 1 |  |
| C=O.COC(=S)OC(C)(C)C | 95 ± 1 | 16 ± 1 | loss of formaldehyde |

Start: C/C=C/[SiH3].O=[O+][O-]

| product | barrier (kcal/mol) | reaction energy (kcal/mol) | kind |
|---|---|---|---|
| C[C@@H]1OOO[C@H]1[SiH3] | 3 ± 1 | -53 ± 1 | [3+2] cycloaddition |

Start: CCCC(O)SC1=CC1

| product | barrier (kcal/mol) | reaction energy (kcal/mol) | kind |
|---|---|---|---|
| CCCC=O.S=C1CC1 | 33 ± 1 | 0 ± 1 |  |
| CCCC=O.SC1=CC1 | 47 ± 1 | 15 ± 1 |  |
| CCCCO.S=C1C=C1 | 61 ± 2 | 17 ± 1 |  |
| CC/C=C/SC1=CC1.O | 73 ± 1 | 14 ± 1 | loss of water |

Start: C=C/C=C/OC.CC(=O)O

| product | barrier (kcal/mol) | reaction energy (kcal/mol) | kind |
|---|---|---|---|
| C/C=C\C(OC)OC(C)=O | 27 ± 1 | -13 ± 1 | addition |
| C/C=C/C(OC)OC(C)=O | 32 ± 1 | -14 ± 1 | addition |
| CO[C@@H]1C=CC[C@@](C)(O)O1 | 34 ± 1 | -9 ± 1 | [4+2] cycloaddition |
| CO[C@@H]1C=CCO[C@@]1(C)O | 44 ± 1 | -1 ± 1 | [4+2] cycloaddition |
| C=CCC(OC)OC(=C)O | 47 ± 1 | 12 ± 1 | addition |
| C/C=C\C(CC(=O)O)OC | 48 ± 1 | -17 ± 1 | addition |
| COC/C=C\CCC(=O)O | 62 ± 2 | -13 ± 1 | addition |

Start: C#N.C/C=C/Cc1ccccc1

| product | barrier (kcal/mol) | reaction energy (kcal/mol) | kind |
|---|---|---|---|
| C=CC(C=N)Cc1ccccc1 | 36 ± 1 | -7 ± 1 | addition |
| C/C=C/CC1=C[C@@H]2C=C[C@H]1N=C2 | 45 ± 1 | 22 ± 1 | [4+2] cycloaddition |
| C=CC(Cc1ccccc1)N=C | 46 ± 1 | 0 ± 1 | addition |
| C/C=C/C[C@]12C=C[C@H](C=C1)N=C2 | 47 ± 1 | 24 ± 1 | [4+2] cycloaddition |
| C/C=C/CC1=C=CC=CC1C=N | 101 ± 1 | 67 ± 1 | addition |

Start: BC1(P)CC1=N

| product | barrier (kcal/mol) | reaction energy (kcal/mol) | kind |
|---|---|---|---|
| BNC1=C(P)C1 | 12 ± 1 | -17 ± 1 | [1,3] shift of a group |
| N=CCC1=[PH2]B1 | 29 ± 1 | -10 ± 1 |  |
| BC(=P)CC=N | 34 ± 1 | -16 ± 1 |  |
| BC(=P)C(C)=N | 47 ± 2 | -22 ± 1 |  |
| BC(P)C=C=N | 48 ± 1 | -11 ± 1 |  |

Start: O=C(F)OON1NS1

| product | barrier (kcal/mol) | reaction energy (kcal/mol) | kind |
|---|---|---|---|
| [NH+]#S(=N/[O-])/OC(=O)F | 21 ± 1 | -61 ± 1 |  |
| N#[S+].O=C(O)F.[N-]=O | 22 ± 1 | -66 ± 2 |  |
| N=S=NOOC(=O)F | 35 ± 1 | -21 ± 1 | ring opening |

Start: CN(C)/C=C\C=C/[SiH3]

| product | barrier (kcal/mol) | reaction energy (kcal/mol) | kind |
|---|---|---|---|
| CN(C)C/C=C\C=[SiH2] | 40 ± 1 | 20 ± 1 | [1,5] hydrogen shift |
| C[N+]1(C)C=C[CH-]C[SiH2]1 | 42 ± 1 | 15 ± 1 |  |
| C/N=C/C=C\C(C)[SiH3] | 58 ± 1 | -10 ± 1 | [1,5] shift of a group |

Start: C/C=C/[Si](C)(C)C.c1cc[nH]c1

| product | barrier (kcal/mol) | reaction energy (kcal/mol) | kind |
|---|---|---|---|
| C[C@@H]1[C@@H]([Si](C)(C)C)[C@@H]2C=C[C@H]1N2 | 29 ± 1 | -3 ± 1 | [4+2] cycloaddition |
| C[C@@H](C[Si](C)(C)C)[C@@H]1C=CN=C1 | 44 ± 1 | -4 ± 1 | addition |
| C=C[C@@H]([C@@H]1CC=CN1)[Si](C)(C)C | 50 ± 1 | 4 ± 1 | addition |

Start: C=CC/C=C/C.C=COC

| product | barrier (kcal/mol) | reaction energy (kcal/mol) | kind |
|---|---|---|---|
| C/C=C/C=C/CC(C)OC | 36 ± 1 | -28 ± 1 | addition |
| C=CCC(C=C)CCOC | 40 ± 1 | -18 ± 1 | addition |

Start: CCC1CC=NC1

| product | barrier (kcal/mol) | reaction energy (kcal/mol) | kind |
|---|---|---|---|
| CCC1[CH-][NH+]=CC1 | 76 ± 1 | 38 ± 1 | [1,2] hydrogen shift |
| [C-]#[N+]CC(C)CC | 80 ± 1 | 15 ± 1 |  |
| C=NC/C=C/CC | 90 ± 1 | 23 ± 1 |  |
| C=N/C=C\CCC | 91 ± 1 | 19 ± 1 |  |